Computed barriers and reaction energies (electronic energies, gas phase; machine-learned potential, ±3 kJ/mol)

CCS[C@H](C)S[C@H:1]1[O:2][C@H:3]1S>>CCSC(C)S[CH2:1][C:3](S)=[O:2]
broken C1–O2, C3–H4; formed C1–H4
activation energy 186 kJ/mol   energy change -133 kJ/mol

CCS[C@H](C)[S:1][C@H:2]1O[C@H:3]1[SH:4]>>CCSC(C)[SH+:1][CH-:2]O[CH:3]=[S:4]
broken C2–C3, S4–H5; formed S1–H5
activation energy 237 kJ/mol   energy change 182 kJ/mol

CCS[C@H](C)S[C@H:1]1O[C@H:2]1[SH:3]>>CCSC(C)S[CH2:1]O[CH:2]=[S:3]
broken C1–C2, S3–H4; formed C1–H4
activation energy 273 kJ/mol   energy change -64 kJ/mol